Retro-[4+2] cycloaddition, calculated barrier and reaction energy (gas phase, no zero-point energy; products apart; closed-shell steps only; from a machine-learned potential)

barrier, reaction energy in kJ/mol
CC1=NNC(C)SN1N>>C/C(N=N)=N\N.CC=S  156 ± 3  102 ± 3
CC1CC=NCS1>>C=CN=C.CC=S  222 ± 2  181 ± 2
[SiH3]C1=CCCCS1>>C=C.C=CC([SiH3])=S  234 ± 2  194 ± 2
C[C@@H]1SCC=C[C@]1(O)F>>C=C/C=C(/O)F.CC=S  238 ± 3  177 ± 3
CN1CCSC=N1>>C/N=N/C=S.C=C  244 ± 2  196 ± 2
C=C1N=CNCS1>>C=C=NC=N.C=S  249 ± 2  220 ± 2
CO[C@@]1(C)CCC=C[C@@H]1C>>C=C(C)OC.C=C/C=C/C  280 ± 2  150 ± 2
NN1C=CSCC1=O>>C=C=O.N/N=C/C=S  282 ± 9  195 ± 2
CSC1=CCCC(F)N1C>>C=C/C(=N/C)SC.C=CF  282 ± 3  183 ± 3
CC1=CNN=C(NP(C)N)S1>>C#CC.CP(N)NC(=S)N=N  315 ± 3  220 ± 3